Calculated barriers (electronic energies, gas phase; relative to separate molecules)

reactant: BO.[N-]=[N+]=CC1CCC1
product: OBN/N=C\C1CCC1
barrier: 10.3 ± 0.6 kcal/mol

reactant: C/C=C/NN.NC#CC=O
product: CCC(NN)C(N)=C=C=O
barrier: 29.1 ± 0.7 kcal/mol

reactant: C=[N+]=[N-].O=[N+]([O-])O
product: CO[N+](=O)[O-].N#N
barrier: 10.1 ± 0.5 kcal/mol

reactant: C=[N+]=[N-].O=[N+]([O-])O
product: C=O.N#N.O=NO
barrier: 36.3 ± 2.1 kcal/mol